Calculated reactions, lowest barriers found (gas phase, no zero-point energy; reactants and products apart; closed-shell steps only)

From C=C1OC(=O)CCS1
→ O=C1CCSC(=O)C1: activation energy 221 ± 2 kJ/mol, ΔE -57 ± 2 kJ/mol  ([1,3] shift of a group)
→ C=CC(=O)OC(C)=S: activation energy 266 ± 2 kJ/mol, ΔE 37 ± 2 kJ/mol
→ CC(=O)SCC=C=O: activation energy 267 ± 2 kJ/mol, ΔE 24 ± 2 kJ/mol
→ C=C(O)SCC=C=O: activation energy 282 ± 2 kJ/mol, ΔE 115 ± 2 kJ/mol
→ C=C1OC(O)=CCS1: activation energy 287 ± 2 kJ/mol, ΔE 77 ± 2 kJ/mol  ([1,3] hydrogen shift)
→ C=CC(=O)OC(=C)S: activation energy 291 ± 2 kJ/mol, ΔE 66 ± 2 kJ/mol
→ C=COC(=O)CC=S: activation energy 339 ± 9 kJ/mol, ΔE 64 ± 2 kJ/mol

From CC(C)(C)/[NH+]=C\CC1CC1
→ CC(C)C/[NH+]=C\CC1CC1: activation energy 239 ± 3 kJ/mol, ΔE 9 ± 3 kJ/mol

From CCC1C/C1=C\CNC
→ CC/C=C(C)\C=C\NC: activation energy 225 ± 9 kJ/mol, ΔE -114 ± 3 kJ/mol
→ C=C1CC1CC.C=NC: activation energy 434 ± 3 kJ/mol, ΔE 85 ± 3 kJ/mol

From BC(=C)/C=C/C.SC1=C(Cl)CC1
→ BC1=C[C@H](C)[C@@]2(S)CC[C@@]2(Cl)C1: activation energy 79 ± 4 kJ/mol, ΔE -183 ± 4 kJ/mol  ([4+2] cycloaddition)